Calculated reactions, lowest barriers found (gas phase, no zero-point energy; products apart; closed-shell steps only; from a machine-learned potential)

O=C(O)CC1=CC1CCl

| product | barrier (kcal/mol) | reaction energy (kcal/mol) | kind |
|---|---|---|---|
| C=C1CC1CCl.O=C=O | 44.0 ± 0.6 | -17.0 ± 0.6 | loss of carbon dioxide |
| O=C(O)/C=C\C=C\CCl | 64.5 ± 0.7 | -33.5 ± 0.6 |  |
| OC(O)=CC1=CC1CCl | 70.3 ± 0.6 | 16.7 ± 0.6 | [1,3] hydrogen shift |
| CC1=CC1CCl.O=C=O | 75.3 ± 0.6 | -7.0 ± 0.6 | loss of carbon dioxide |
| C=C1C=C1CCl.O=CO | 78.5 ± 0.6 | 34.9 ± 0.6 | loss of formic acid |
| CCl.O=C(O)C=C1C=C1 | 85.1 ± 0.6 | 22.9 ± 0.6 | loss of chloromethane |
| O[C@H]1CC2=C(CCl)[C@@H]2O1 | 85.2 ± 0.8 | 32.6 ± 0.6 |  |
| C=C/C=C/CCl.O=C=O | 87.7 ± 0.6 | -36.5 ± 0.6 | loss of carbon dioxide |

Nc1ccc(C2=CC2F)cc1

| product | barrier (kcal/mol) | reaction energy (kcal/mol) | kind |
|---|---|---|---|
| NC1=CC(F)C(=C2C=C2)C=C1 | 56.9 ± 0.8 | 39.5 ± 0.8 | [1,5] shift of a group |
| NC1=CC2=C(C=C1)/C(=C\F)C2 | 74.8 ± 2.1 | -9.1 ± 0.8 |  |
| N=C1C=CC(C2=CC2F)=CC1 | 81.0 ± 0.8 | 28.3 ± 0.8 | hydrogen shift |
| NC1=CC/C(=C2C=C/2F)C=C1 | 91.4 ± 0.8 | 51.2 ± 0.8 | [1,5] hydrogen shift |
| N=C1C=CC(C2=CC2F)C=C1 | 108.7 ± 0.8 | 31.5 ± 0.8 | [1,5] hydrogen shift |

COCSCCCO

| product | barrier (kcal/mol) | reaction energy (kcal/mol) | kind |
|---|---|---|---|
| C=CCSCOC.O | 70.6 ± 0.6 | 14.7 ± 0.6 | loss of water |
| C=S.COCCCO | 75.9 ± 0.6 | 26.4 ± 0.6 |  |
| C=O.CSCCCO | 77.7 ± 0.6 | 9.8 ± 0.6 | loss of formaldehyde |
| C=O.CCSCOC | 93.9 ± 0.6 | 18.5 ± 0.6 | loss of formaldehyde |

OCCCSCCCO

| product | barrier (kcal/mol) | reaction energy (kcal/mol) | kind |
|---|---|---|---|
| C=CCSCCCO.O | 71.3 ± 0.6 | 10.8 ± 0.6 | loss of water |
| O=CCCSCCCO.[H][H] | 91.6 ± 0.7 | 25.4 ± 0.6 | loss of hydrogen |
| C=O.CCSCCCO | 95.2 ± 0.7 | 17.9 ± 0.6 | loss of formaldehyde |

Nc1ccc(CSC[SiH3])cc1

| product | barrier (kcal/mol) | reaction energy (kcal/mol) | kind |
|---|---|---|---|
| NC1=CCC2=CC1[SiH2]CSC2 | 53.8 ± 0.8 | 21.5 ± 0.8 |  |
| C=C1C=CC(N)=CC1.[SiH3]C=S | 58.4 ± 0.8 | 58.0 ± 0.8 |  |
| N=C1C=CC(CSC[SiH3])=CC1 | 82.1 ± 0.8 | 26.6 ± 0.8 | hydrogen shift |

CC(=O)CCSCC(=O)O

| product | barrier (kcal/mol) | reaction energy (kcal/mol) | kind |
|---|---|---|---|
| CC1(O)CCSC=C(O)O1 | 41.3 ± 0.7 | 22.4 ± 0.7 |  |
| C=C(O)O.CC(=O)CC=S | 58.3 ± 0.7 | 48.3 ± 0.7 |  |
| C=C(O)CCSCC(=O)O | 71.5 ± 0.7 | 13.3 ± 0.7 | [1,3] hydrogen shift |
| CC(=O)CCSC=C(O)O | 75.6 ± 0.7 | 20.9 ± 0.7 | [1,3] hydrogen shift |
| CSCCC(C)=O.O=C=O | 79.2 ± 0.7 | -4.3 ± 0.7 | loss of carbon dioxide |

NCSCOc1ccccc1

| product | barrier (kcal/mol) | reaction energy (kcal/mol) | kind |
|---|---|---|---|
| C=N.SCOc1ccccc1 | 49.1 ± 0.8 | 21.6 ± 0.8 |  |
| C1=C[C@H]2NCSCO[C@@H]2C=C1 | 90.8 ± 0.8 | 23.1 ± 0.8 |  |
| NCSCOC1=CC=C=CC1 | 114.0 ± 0.8 | 73.8 ± 0.8 |  |

CSCOc1ccccc1

| product | barrier (kcal/mol) | reaction energy (kcal/mol) | kind |
|---|---|---|---|
| C=S.CC1C=CC=CC1=O | 81.9 ± 0.7 | 34.4 ± 0.7 |  |
| CSC1OC12C=CCC=C2 | 95.3 ± 0.7 | 34.2 ± 0.7 |  |
| CSC=O.c1ccccc1 | 97.5 ± 0.8 | -0.9 ± 0.7 |  |
| CSCOC1=C=CC=CC1 | 112.2 ± 0.7 | 71.2 ± 0.7 |  |

Cc1ccc(CSCC2CO2)cc1

| product | barrier (kcal/mol) | reaction energy (kcal/mol) | kind |
|---|---|---|---|
| C=C1C=CC(C)=CC1.S=CC1CO1 | 61.3 ± 0.9 | 54.3 ± 0.9 |  |
| CC(=O)CSCc1ccc(C)cc1 | 62.3 ± 2.2 | -28.9 ± 0.9 |  |
| Cc1ccc(CSCCC=O)cc1 | 66.0 ± 2.2 | -20.6 ± 0.9 |  |

CSCC1CCC1

| product | barrier (kcal/mol) | reaction energy (kcal/mol) | kind |
|---|---|---|---|
| C=C.C=CCSC | 65.9 ± 2.1 | 21.8 ± 0.5 | retro-[2+2] cycloaddition |
| C=CCCCSC | 78.4 ± 2.1 | -2.8 ± 0.5 |  |
| C=C(CC)CSC | 79.3 ± 2.1 | -7.0 ± 0.5 |  |
| CCC/C=C/SC | 93.2 ± 0.5 | -6.6 ± 0.5 |  |

C=CCSCO

| product | barrier (kcal/mol) | reaction energy (kcal/mol) | kind |
|---|---|---|---|
| C=CC.OC=S | 39.9 ± 0.4 | 8.2 ± 0.4 | loss of propene |
| C=CCS.C=O | 53.9 ± 0.4 | 20.3 ± 0.4 | loss of formaldehyde |
| CC1CSCO1 | 55.0 ± 0.4 | -12.4 ± 0.4 |  |
| C=CCO.C=S | 61.2 ± 0.4 | 29.1 ± 0.4 |  |
| C1COCSC1 | 69.8 ± 0.4 | -10.4 ± 0.4 |  |
| C[C@H]1CS[C@H]1O | 91.0 ± 0.5 | -7.2 ± 0.4 |  |
| OC1CCSC1 | 92.2 ± 2.1 | -19.5 ± 0.4 |  |
| C[C@H]1CS[C@@H]1O | 92.3 ± 0.5 | -8.0 ± 0.4 |  |

CC(=O)NCSCC(C)(C)C

| product | barrier (kcal/mol) | reaction energy (kcal/mol) | kind |
|---|---|---|---|
| C/C(O)=N\CSCC(C)(C)C | 50.0 ± 0.8 | 14.3 ± 0.8 | [1,3] hydrogen shift |
| C=C=O.CC(C)(C)CSCN | 80.1 ± 0.8 | 43.1 ± 0.8 | loss of ketene |
| C.CC(C)(C)CSCN=C=O | 88.2 ± 0.8 | 20.0 ± 0.8 | loss of methane |
| CC(C)(C)CSC=N.C[C]O | 94.3 ± 0.8 | 84.9 ± 0.8 |  |